Ring closure (ring of 6), calculated reaction energy (gas phase, no zero-point energy; closed-shell steps only)

reaction energy in kJ/mol
CC(=N/C(=O)O)/N=N/C#N>>CC1=NN(C#N)OC(O)=N1  +115 ± 3
CC(=C=C=N)/N=C/F>>CC1=NC(F)NC#C1  +105 ± 2
C#C/C(=C\C=C\C)C(=C)O>>C=C(O)C1=C=CC(C)C=C1  +47 ± 2
C=CC#C/C(C)=N/C>>CC1=C=C=CCN1C  +167 ± 2
C=CC#CC1=COO1>>C1=C=C2OOC2CC=1  +171 ± 1